Calculated reaction energies (gas phase, no zero-point energy; reactants and products apart; closed-shell steps only)

Reactant: C1NOC12CO2.CO/C=C1\CO1
Product: CO/C=C1\COC2(CNO2)CO1
Reaction energy: -64 ± 1 kcal/mol


Reactant: C#CCOC(O)=C=O
Product: C=C=CC(=O)C(=O)O
Reaction energy: -60 ± 1 kcal/mol

Reactant: C#CCOC(O)=C=O
Product: C=C1COC(=O)C1=O
Reaction energy: -75 ± 1 kcal/mol


Reactant: O=C1Cn2cc1oc2=O
Product: O=C1N=CC2(CC2=O)O1
Reaction energy: -62 ± 2 kcal/mol

Reactant: O=C1Cn2cc1oc2=O
Product: O=C=NC1CC(=O)C1=O
Reaction energy: -80 ± 2 kcal/mol

Reactant: O=C1Cn2cc1oc2=O
Product: O=C1OC2=C([O-])C=[N+]1C2
Reaction energy: -3 ± 2 kcal/mol


Reactant: CB(C)CCS.FC1=C(S)CC1
Product: CB(C)SC1=C(F)CC1.CCS
Reaction energy: -22 ± 1 kcal/mol

Reactant: CB(C)CCS.FC1=C(S)CC1
Product: CB(C)CCS[C@@]1(F)CC[C@@H]1S
Reaction energy: -26 ± 1 kcal/mol